Easiest reactions found, calculated (electronic energies, gas phase; reactants and products apart; closed-shell steps only)

CB/[NH+]=C(/C)O[BH2-]C(=O)NO

| product | barrier (kcal/mol) | reaction energy (kcal/mol) | kind |
|---|---|---|---|
| BC(=O)NO.C.CBN=C=O | 108.3 ± 0.8 | 46.0 ± 0.8 |  |

CCC(C#CO)CCS

| product | barrier (kcal/mol) | reaction energy (kcal/mol) | kind |
|---|---|---|---|
| CC[C@H]1CCS[C@@H]1[C]O | 33.3 ± 0.7 | -1.9 ± 0.6 |  |
| CC[C@H]1CCS[C@H]1[C]O | 34.4 ± 0.6 | -1.2 ± 0.6 |  |
| CCC(C=C=O)CCS | 64.6 ± 0.6 | -29.5 ± 0.6 |  |
| C#CO.CC/C=C/CS | 106.7 ± 0.7 | 25.1 ± 0.6 |  |

C=C=C(Cl)C#N.C=C=NC1CC1

| product | barrier (kcal/mol) | reaction energy (kcal/mol) | kind |
|---|---|---|---|
| N#C/C(Cl)=C1\CC\C1=N\C1CC1 | 24.6 ± 0.8 | -44.9 ± 0.9 | [2+2] cycloaddition |

CN=C=C[C@]1(F)SS[C@H]1CN

| product | barrier (kcal/mol) | reaction energy (kcal/mol) | kind |
|---|---|---|---|
| CN=C=CC1(F)C(CN)S1=S | 33.4 ± 2.1 | 13.5 ± 0.8 | [1,2] shift of a group |
| C/N=C1\C=C(F)C(CN)SS1 | 34.4 ± 2.1 | -22.8 ± 0.8 | [1,3] shift of a group |
| C/N=C\C=C(/F)SS/C=C/N | 53.2 ± 1.1 | -7.9 ± 0.8 |  |
| CN=C=CC(F)=S.NCC=S | 59.5 ± 2.4 | 21.9 ± 0.8 | retro-[2+2] cycloaddition |

CNCSC(=O)C(C)C

| product | barrier (kcal/mol) | reaction energy (kcal/mol) | kind |
|---|---|---|---|
| C=NC.CC(C)C(O)=S | 24.8 ± 0.6 | 25.7 ± 0.6 |  |
| CC(C)=C=O.CNCS | 71.3 ± 0.6 | 38.5 ± 0.6 |  |
| CNCSC(O)=C(C)C | 77.4 ± 0.6 | 21.5 ± 0.6 | [1,3] hydrogen shift |
| CC(C)N(C)CSC=O | 107.1 ± 2.2 | 13.8 ± 0.6 |  |

CS/C=N/C(C)(C)N

| product | barrier (kcal/mol) | reaction energy (kcal/mol) | kind |
|---|---|---|---|
| CS[C]N=C(C)C.N | 56.2 ± 0.6 | 40.0 ± 0.6 | loss of ammonia |
| CC(C)=N.CSC=N | 63.1 ± 0.6 | 16.0 ± 0.6 |  |
| CS[C]NC(C)(C)N | 81.1 ± 0.6 | 24.6 ± 0.6 | [1,2] hydrogen shift |

O=C(O)C12CC1=CS2

| product | barrier (kcal/mol) | reaction energy (kcal/mol) | kind |
|---|---|---|---|
| O=C(O)C1=C(C=S)C1 | 30.9 ± 0.6 | -18.8 ± 0.6 | ring opening |

C1SN[C@H]2O[C@@H]12.C=C(O)N=O

| product | barrier (kcal/mol) | reaction energy (kcal/mol) | kind |
|---|---|---|---|
| O/N=C(/O)C[C@@]12NSC[C@@H]1O2 | 46.5 ± 0.8 | -42.4 ± 0.8 | addition |

CS[C@]1(O)ON[Si@]1(C)CO

| product | barrier (kcal/mol) | reaction energy (kcal/mol) | kind |
|---|---|---|---|
| CS[Si](C)(CO)NO[C]O | 23.6 ± 0.7 | -0.5 ± 0.7 |  |
| CSC(=O)[Si](C)(CO)NO | 26.8 ± 0.8 | -24.0 ± 0.7 |  |
| CN[Si@]1(CO)O[C@@]1(O)SC | 60.9 ± 2.1 | -49.1 ± 0.7 |  |

C#CC(CF)OC=S

| product | barrier (kcal/mol) | reaction energy (kcal/mol) | kind |
|---|---|---|---|
| O=CSC=C=CCF | 33.9 ± 0.6 | -13.7 ± 0.6 | [3,3] sigmatropic shift |
| C=C=CCF.O=C=S | 45.1 ± 0.6 | -25.8 ± 0.6 |  |
| C#C/C=C\F.O=CS | 48.0 ± 0.6 | 9.3 ± 0.6 |  |
| C#CC(=C)OC=S.F | 70.2 ± 0.6 | 12.6 ± 0.6 | loss of hydrogen fluoride |
| F/C=C1\CC1OC=S | 81.2 ± 0.6 | 4.4 ± 0.6 |  |

C=C=NC(C#CSN)CC

| product | barrier (kcal/mol) | reaction energy (kcal/mol) | kind |
|---|---|---|---|
| CCC=C=C(CC#N)SN | 20.5 ± 0.7 | -31.7 ± 0.7 | [3,3] sigmatropic shift |
| C/C=C/C#CSN.CC#N | 38.1 ± 0.8 | -12.5 ± 0.7 |  |
| C=C.C=C=NC=C=CSN | 60.1 ± 0.7 | 26.0 ± 0.7 | loss of ethylene |
| CC1=NC(C#CSN)CC1 | 78.1 ± 0.7 | -29.4 ± 0.7 |  |

CC(=C=N)C#CC#N

| product | barrier (kcal/mol) | reaction energy (kcal/mol) | kind |
|---|---|---|---|
| CC(=C=CC#N)C#N | 56.8 ± 0.6 | -20.8 ± 0.6 | [1,5] hydrogen shift |
| CC1(C#CC#N)C=N1 | 63.0 ± 0.6 | 18.9 ± 0.6 |  |
| N=C=C=C1CC1=C=N | 108.0 ± 0.6 | 50.9 ± 0.6 |  |